Lowest calculated barriers found (gas phase, electronic energies; relative to separate molecules; products apart, ions in contact; closed-shell steps only; from a machine-learned potential)

CC/N=C/C(C)NN
  CC/N=C/C(C)=N.N   reaction energy -18.3 ± 0.6 kcal/mol   Ea = 64.3 ± 0.6 kcal/mol  (loss of ammonia)
C#CC(S)NC.O=C(O)CP
  C=C(PCC(=O)O)C(S)NC   reaction energy -40.6 ± 0.8 kcal/mol   Ea = 44.9 ± 0.8 kcal/mol  (addition)
  C#C.CNC(S)OC(=O)CP   reaction energy +8.8 ± 0.8 kcal/mol   Ea = 45.3 ± 0.8 kcal/mol
CC1(C)CSC1OCN
  C=S.CC(C)=COCN   reaction energy +29.4 ± 0.6 kcal/mol   Ea = 51.2 ± 0.6 kcal/mol  (retro-[2+2] cycloaddition)
  C=N.CC1(C)CSC1O   reaction energy +16.5 ± 0.6 kcal/mol   Ea = 52.7 ± 0.6 kcal/mol
  C=C(C)C.NCOC=S   reaction energy +11.9 ± 0.6 kcal/mol   Ea = 63.9 ± 0.6 kcal/mol  (retro-[2+2] cycloaddition)
  C=[NH2+].CC(C)(C=O)C[S-]   reaction energy +58.4 ± 2.1 kcal/mol   Ea = 69.3 ± 2.1 kcal/mol
  CC(C)(C=S)COCN   reaction energy +5.6 ± 0.6 kcal/mol   Ea = 98.5 ± 2.1 kcal/mol
C=C1CC(C)CC1(C)C
  C=CCC(C)(C)C(=C)C   reaction energy +19.2 ± 0.4 kcal/mol   Ea = 68.5 ± 0.5 kcal/mol
  C[C@H]1C[C@@]2(C)C[C@@]2(C)C1   reaction energy +7.6 ± 0.4 kcal/mol   Ea = 85.4 ± 2.0 kcal/mol
CCN1CC[S+]1c1c[n-]c(OC)n1
  CCN1CC[S+]1C1[C-]=NC(OC)=N1   reaction energy +59.7 ± 0.9 kcal/mol   Ea = 81.0 ± 1.0 kcal/mol  ([1,2] hydrogen shift)
FC1=C(N=S)CC1
  FC12CCC1=NS2   reaction energy +7.3 ± 2.1 kcal/mol   Ea = 32.0 ± 2.1 kcal/mol  (ring closure (ring of 4))
  C=C(F)C(=C)N=S   reaction energy -2.1 ± 2.1 kcal/mol   Ea = 36.9 ± 2.1 kcal/mol  (ring opening)
  FC1(C#[N+][S-])CC1   reaction energy -5.5 ± 2.1 kcal/mol   Ea = 41.9 ± 2.1 kcal/mol  ([1,2] shift of a group)
  F[C@@]12C[C@@H]1/C2=N\S   reaction energy +19.4 ± 2.1 kcal/mol   Ea = 48.3 ± 2.1 kcal/mol
  FC1=CC/C1=N\S   reaction energy -11.2 ± 2.1 kcal/mol   Ea = 56.7 ± 2.1 kcal/mol  ([1,5] hydrogen shift)
C[C@@H](O)[C@@H]1CCO[C@@H]1N
  C[C@@H](O)[C@@H](C=N)CCO   reaction energy +12.0 ± 0.6 kcal/mol   Ea = 59.9 ± 0.6 kcal/mol
  CC=O.NC1CCCO1   reaction energy +16.6 ± 0.6 kcal/mol   Ea = 97.3 ± 0.6 kcal/mol  (loss of acetaldehyde)
CC#C[SiH]([SiH3])CC
  C/C=C1/[SiH2][SiH]1CC   reaction energy +10.7 ± 0.5 kcal/mol   Ea = 58.7 ± 2.1 kcal/mol
  C=C.CC=C=[SiH][SiH3]   reaction energy +54.5 ± 0.5 kcal/mol   Ea = 64.7 ± 0.5 kcal/mol  (loss of ethylene)
  C=C=C=[SiH]CC.[SiH4]   reaction energy +58.1 ± 0.5 kcal/mol   Ea = 76.5 ± 0.5 kcal/mol
  CC1=C[SiH]([SiH3])CC1   reaction energy -21.0 ± 0.5 kcal/mol   Ea = 81.3 ± 2.1 kcal/mol
  C=C=C=[SiH][SiH3].CC   reaction energy +53.0 ± 0.5 kcal/mol   Ea = 87.6 ± 0.5 kcal/mol  (loss of ethane)